Loss of acetylene, calculated (gas phase, electronic energies; products apart; closed-shell steps only; ±0.6 kcal/mol)

reaction energy in kcal/mol
C=COCC(C)(C)S | C#C.CC(C)(S)CO | +35
C=CC(C)C#CC(=N)N | C#C.CC=C=CC(=N)N | +35
C=CC(C)(C=C)CC(C)(C)O | C#C.C/C=C(\C)CC(C)(C)O | +32
C#CC(=O)C(S)OC | C#C.COC1SC1=O | +22
C#C[C@@]1(C)CN[C@H](C)O1 | C#C.C=C1CNC(C)O1 | +24